Calculated start, saddle point and product (gas phase, no zero-point energy; ±0.6 kcal/mol)

OC1OCCC(=S)O1 → O=COCCC(=O)S

Reactant (Å):
O -0.247 -0.722 -2.537
C 0.144 -0.126 -1.386
O -0.906 0.554 -0.810
C -0.482 1.180 0.395
C -0.146 0.104 1.404
C 0.746 -0.962 0.816
S 1.703 -1.915 1.712
O 0.655 -1.160 -0.512
H -0.985 -1.306 -2.334
H 0.980 0.539 -1.612
H 0.382 1.821 0.189
H -1.306 1.804 0.728
H 0.328 0.508 2.294
H -1.068 -0.394 1.711

Transition state (Å), 26.8 kcal/mol above it:
O -1.004 -1.048 -1.922
C -0.117 -0.217 -1.577
O -0.469 0.808 -0.857
C 0.477 1.231 0.175
C 0.188 0.351 1.392
C -0.065 -1.030 0.796
S -1.611 -1.723 0.897
O 0.832 -1.412 0.010
H -1.555 -1.282 -1.063
H 0.859 -0.256 -2.045
H 1.487 1.084 -0.199
H 0.271 2.281 0.337
H -0.674 0.711 1.946
H 1.068 0.331 2.034

Product (Å), at -10.8 kcal/mol:
O -0.491 0.171 -3.209
C 0.150 0.321 -2.217
O -0.291 1.079 -1.190
C 0.533 1.146 -0.027
C -0.165 0.450 1.121
C -0.267 -1.041 0.874
S -1.549 -1.828 1.820
O 0.461 -1.636 0.122
H -1.254 -3.052 1.365
H 1.138 -0.122 -2.035
H 1.501 0.684 -0.223
H 0.680 2.199 0.202
H -1.158 0.871 1.278
H 0.401 0.590 2.045

Changing bonds at start, saddle and product (Å; atoms numbered as listed): O1–H9 0.96, 1.05, 5.65; C2–O8 1.45, 2.20, 3.07; S7–H9 4.90, 2.01, 1.34